Isomers, calculated energies in kJ/mol (gas phase, electronic energies; best shapes found; from a machine-learned potential)

C=NC[C@@H]1C=CC[C@H]1C < C=NC[C@H]1C=C[C@H](C)C1 < C=NC/C=C\[C@@H]1C[C@H]1C < [CH]NC[C@@H]1C=CC[C@H]1C
0, 1 ± 3, 102 ± 3, 149 ± 3

CC(O)/C(C=N)=C/S < C[C@@H](O)[C@H](C=N)C=S < C[C@H]1OSC[C@H]1C=N
0, 18 ± 2, 25 ± 2

CC1=CC(=N)CC(=O)O1 < CC(=O)O/C(C)=C\C#N < C=C(O)O/C(C)=C\C#N
0, 11 ± 3, 118 ± 3

CN[C@@H]1C[C@H](C)C1=O < CN[C@@H]1C[C@@H](C)C1=O < CNOC1=CCC1C < CC1CC=C1[NH+](C)[O-]
0, 5 ± 2, 209 ± 2, 289 ± 2

CC(=O)C=C=C=S < CC(=O)C#CC=S < CC(=O)C1=CC1=S < C=C(O)C#CC=S < CC(O)=C=C=C=S < OC1=C(C#CS)C1 < CC(=[OH+])C1=C=C1[S-]
0, 22 ± 2, 49 ± 2, 55 ± 2, 73 ± 2, 196 ± 2, 220 ± 2

CCC(=O)/C(Br)=N\N < CC/C(O)=C(\Br)N=N < C/C=C(\[O-])C(Br)N=[NH2+]
0, 47 ± 2, 230 ± 9